[3,3] sigmatropic shift: 6 computed examples (electronic energies, gas phase; ±2 kJ/mol)

(barrier; kJ/mol)
CC(=C=S)OC/C=C(\C)F>>C=CC(C)(F)C(=S)C(C)=O  111
CC(=O)OC/N=C/N>>C=NC(N)OC(C)=O  136
C=CCPC=C>>C=CCCC=P  139
C=C=CC(=S)CON=C>>C=C=CC(=C)SCN=O  140
C=NCO/C(C)=N\S>>C=NCN(S)C(C)=O  163
CC#CCC(C)C(C)=O>>C=C=C(C)O/C(C)=C\C  215